Calculated barriers (gas phase, no zero-point energy; relative to separate molecules; closed-shell steps only)

reactant: CC(=O)N[CH2:1]C(=O)C[c:2]1cc[cH:3]o1
product: CC(=O)N[C@@H:1]1C(=O)C[C@:2]12C=C[CH2:3]O2
bonds: broken C1-H4; formed C1-C2, C3-H4
barrier: 238 ± 4 kJ/mol

reactant: CC([NH:3]CC(=O)C[c:1]1occ[cH:2]1)=[O:4]
product: CC1=[N:3]CC(=O)C[C:1]2(OC=C[CH2:2]2)[O:4]1
bonds: broken N3-H5; formed C1-O4, C2-H5
barrier: 260 ± 4 kJ/mol

reactant: O=C(Cc1ccco1)C[NH:1][C:2](=O)[CH3:3]
product: O=C(Cc1ccco1)C[N:1]=[C:2]=O.[CH4:3]
bonds: broken N1-H4, C2-C3; formed C3-H4
barrier: 370 ± 4 kJ/mol

reactant: CC[C@@:1](Cl)(C#[N:2])[C@@H:3](C#CF)[OH:4]
product: CC[C:1](Cl)=C=[NH:2].FC#C[CH:3]=[O:4]
bonds: broken C1-C3, O4-H5; formed N2-H5
barrier: 216 ± 3 kJ/mol

reactant: CC[C@:1](C#N)([Cl:2])[C@H:3](O)C#CF
product: CC/[C:1](C#N)=[C:3](\O)C#CF.[ClH:2]
bonds: broken C1-Cl2, C3-H4; formed Cl2-H4
barrier: 266 ± 3 kJ/mol

reactant: O[C@H](C#CF)[C@:3](Cl)(C#[N:4])[CH2:2][CH3:1]
product: OC(C#CF)[C:3](Cl)=C=[NH:4].[CH2:1]=[CH2:2]
bonds: broken C1-H5, C2-C3; formed N4-H5
barrier: 304 ± 3 kJ/mol

reactant: CC[C@](Cl)([C@@H](C#CF)[OH:3])[C:1]#[N:2]
product: CC[C@]1(Cl)[C@@H](C#CF)[O:3][C:1]1=[NH:2]
bonds: broken O3-H4; formed C1-O3, N2-H4
barrier: 324 ± 3 kJ/mol

reactant: C#CC(SCC)=[C:2]=C[BH2:1]
product: C#C/C(SCC)=[CH:2]/C=[BH:1]
bonds: broken B1-H3; formed C2-H3
barrier: 133 ± 3 kJ/mol

reactant: BC=[C:1]=C(C#C)[S:2][CH2:3][CH3:4]
product: B/C=[CH:1]/C(C#C)=[S:2].[CH2:3]=[CH2:4]
bonds: broken S2-C3, C4-H5; formed C1-H5
barrier: 188 ± 3 kJ/mol

reactant: B[CH:1]=C=[C:2](C#C)[S:3][CH2:4]C
product: B[CH2:1]C#[C:2]C#C.C[CH:4]=[S:3]
bonds: broken C2-S3, C4-H5; formed C1-H5
barrier: 193 ± 3 kJ/mol

reactant: CCSC(C#[CH:3])=[C:2]=C[BH2:1]
product: CCSC(=C=[CH2:3])[C:2]1=C[BH:1]1
bonds: broken B1-H4; formed B1-C2, C3-H4
barrier: 225 ± 3 kJ/mol

reactant: BC=C=C(SC[CH3:3])[C:1]#[CH:2]
product: BC=C=C1SC[CH2:3][C:1]1=[CH2:2]
bonds: broken C3-H4; formed C1-C3, C2-H4
barrier: 347 ± 3 kJ/mol

reactant: NO[Si](C1CC1)([NH2:1])[SH:2]
product: NO[Si](C1CC1)([NH3+:1])[S-:2]
bonds: broken S2-H3; formed N1-H3
barrier: 113 ± 2 kJ/mol

reactant: N[Si:3](S)([O:2][NH2:1])[CH:4]1CC1
product: N[Si:3](S)([NH2:1])[O:2][CH:4]1CC1
bonds: broken N1-O2, Si3-C4; formed N1-Si3, O2-C4
barrier: 240 ± 9 kJ/mol

reactant: NO[Si:1](S)([NH2:2])[CH:3]1CC1
product: C1C[CH2:3]1.NO[Si:1](S)=[NH:2]
bonds: broken Si1-C3, N2-H4; formed C3-H4
barrier: 304 ± 2 kJ/mol

reactant: CC([CH2:3]C[C:1](CB(O)O)=[O:2])=[O:4]
product: CC1=[CH:3]C[C:1](CB(O)O)([OH:2])[O:4]1
bonds: broken C3-H5; formed C1-O4, O2-H5
barrier: 191 ± 3 kJ/mol

reactant: CC([CH2:1]CC(=O)CB(O)O)=[O:2]
product: C/C(=[CH:1]/CC(=O)CB(O)O)[OH:2]
bonds: broken C1-H3; formed O2-H3
barrier: 324 ± 3 kJ/mol

reactant: C[C:2](CCC(=O)[CH2:1]B(O)O)=[O:3]
product: C[C@:2]1([OH:3])CCC(=O)[C@H:1]1B(O)O
bonds: broken C1-H4; formed C1-C2, O3-H4
barrier: 339 ± 3 kJ/mol

reactant: C[C:3](=O)[CH2:2][CH2:1]C(=O)CB(O)O
product: C[CH:3]=O.O=C(CB(O)O)[CH:1]=[CH2:2]
bonds: broken C1-H4, C2-C3; formed C3-H4
barrier: 352 ± 3 kJ/mol

reactant: CC(=O)C[CH2:1][C:2](=O)[CH2:3]B(O)O
product: CC(=O)C[CH3:1].O=[C:2]=[CH:3]B(O)O
bonds: broken C1-C2, C3-H4; formed C1-H4
barrier: 369 ± 3 kJ/mol

reactant: O=C(CB(O)O)C[CH2:1][C:2](=O)[CH3:3]
product: O=C(CB(O)O)C[CH3:1].O=[C:2]=[CH2:3]
bonds: broken C1-C2, C3-H4; formed C1-H4
barrier: 393 ± 3 kJ/mol

reactant: C=[C:1](C#[C:2]C)[C:3](=C=CNC)[OH:4]
product: C=[C:1]=C=[CH:2]C.CNC=C=[C:3]=[O:4]
bonds: broken C1-C3, O4-H5; formed C2-H5
barrier: 235 ± 3 kJ/mol

reactant: C#C/[C:3](Cl)=[CH:4]/C.C/[C:1](=C\[SH:2])CN
product: C#C[C@:3](Cl)([C@@:1](C)(C=[S:2])CN)[CH2:4]C
bonds: broken S2-H5; formed C1-C3, H5-C4
barrier: 103 ± 4 kJ/mol

reactant: C/[C:1](CN)=[CH:2]\S.C/[CH:4]=C(\Cl)C#[CH:3]
product: C[C@@:1]1(CN)[C@@H:2](S)[C@H:4](C)C(Cl)=C=[CH:3]1
bonds: formed C1-C3, C2-C4
barrier: 115 ± 4 kJ/mol

reactant: C/[C:1](CN)=[CH:2]\S.C/[CH:4]=C(\Cl)C#[CH:3]
product: C[C@@:1]1(CN)[C@@H:2](S)[CH:3]=C=C(Cl)[C@@H:4]1C
bonds: formed C1-C4, C2-C3
barrier: 139 ± 4 kJ/mol

reactant: O=[C:1]1[C@@H:2]2[CH2:3][C@:4]12F
product: O=[C:1]=[CH:2][C:4](F)=[CH2:3]
bonds: broken C1-C4, C2-C3
barrier: 156 ± 2 kJ/mol

reactant: O=[C:1]1[C@@H:2]2[CH2:3][C@:4]12F
product: O=[C:1]=[C:4](F)[CH:2]=[CH2:3]
bonds: broken C1-C2, C3-C4
barrier: 194 ± 2 kJ/mol

reactant: F[C@]12C[C@H:2]1C2=[O:1]
product: FC12C[C:2]1=C2[OH:1]
bonds: broken C2-H3; formed O1-H3
barrier: 336 ± 2 kJ/mol

reactant: O=C1[C@@H:1]2C[C@:2]12[F:3]
product: O=C1[C:1]2=[C:2]1C2.[FH:3]
bonds: broken C1-H4, C2-F3; formed F3-H4
barrier: 340 ± 2 kJ/mol